Calculated reactions, lowest barriers found (gas phase, electronic energies; relative to separate molecules; from a machine-learned potential, ±0.04 eV)

product, barrier, reaction energy (eV)

CSC1=CCC1.Nc1ccccc1
CSC1(C2C=CC=CC2=N)CCC1	1.71	+0.16  (addition)
CS[C@]1([C@H]2C=C(N)C=CC2)C=CC1	2.49	+0.63  (addition)

Nc1ccccc1.[SiH3]C1=CCC1
N=C1C=CC=CC1C1([SiH3])CCC1	1.69	+0.16  (addition)
N=C1C=CC=C[C@H]1[C@H]1CC[C@@H]1[SiH3]	1.74	+0.01  (addition)
NC1=CC[C@H]([C@]2([SiH3])C=CC2)C=C1	2.35	+0.54  (addition)